Easiest reactions found, calculated (electronic energies, gas phase; reactants and products apart)

C=C/C(N=C(C)C)=N\C

| product | barrier (kcal/mol) | reaction energy (kcal/mol) | kind |
|---|---|---|---|
| C=N/C(=C\C)N=C(C)C | 37.7 ± 0.6 | 1.2 ± 0.6 | [1,5] hydrogen shift |
| C=C(C)N1/C(=N/C)C1C | 51.5 ± 0.6 | 24.3 ± 0.6 |  |
| C/N=C1\C2CC(C)(C)N12 | 56.1 ± 2.1 | 31.5 ± 0.6 |  |

C/N=C(/C)C#CCC(N)N

| product | barrier (kcal/mol) | reaction energy (kcal/mol) | kind |
|---|---|---|---|
| C=NC(C)=C=CCC(N)N | 45.1 ± 0.7 | 7.1 ± 0.7 | [1,5] hydrogen shift |
| C/N=C(/C)C#CCC=N.N | 57.0 ± 0.7 | 16.0 ± 0.7 | loss of ammonia |
| C/N=C(/C)C1=CCC(N)N1 | 79.4 ± 0.7 | -22.7 ± 0.7 |  |
| CC1=C=C(CC(N)N)CN1 | 94.3 ± 0.7 | 14.5 ± 0.7 |  |

N=C(O)N1[C@H](Cl)[C@@H]1O

| product | barrier (kcal/mol) | reaction energy (kcal/mol) | kind |
|---|---|---|---|
| N/C(O)=N/C(Cl)C=O | 19.0 ± 0.6 | -24.3 ± 0.6 |  |
| NC(=O)N1[C@H](Cl)[C@@H]1O | 36.8 ± 0.6 | -16.6 ± 0.6 | [1,3] hydrogen shift |
| OC1=N[C@H](Cl)[C@H](O)N1 | 41.6 ± 0.6 | -32.1 ± 0.6 | [1,3] shift of a group |
| N=C(O)/[N+](=C/O)[CH-]Cl | 45.8 ± 0.6 | 33.4 ± 0.6 | ring opening |
| OC1=N[C@@H](O)[C@@H](Cl)N1 | 54.8 ± 0.6 | -31.7 ± 0.6 | [1,3] shift of a group |

CCC(N)CF.O=C(F)CF

| product | barrier (kcal/mol) | reaction energy (kcal/mol) | kind |
|---|---|---|---|
| CCC(CF)NC(=O)CF.F | 19.1 ± 0.8 | -14.2 ± 0.8 |  |
| CC[C@@H](N)[C@H](F)CC(=O)F.F | 95.3 ± 0.8 | -19.3 ± 0.8 |  |

S=C1NCC2CCN1C2

| product | barrier (kcal/mol) | reaction energy (kcal/mol) | kind |
|---|---|---|---|
| SC1=NCC2CCN1C2 | 36.4 ± 0.6 | 8.5 ± 0.6 | [1,3] hydrogen shift |
| [S-][C@@H]1NC[C@H]2C=[N+]1CC2 | 84.6 ± 2.2 | 77.3 ± 2.1 | hydrogen shift |
| CCN1CC=CNC1=S | 113.3 ± 0.8 | -3.0 ± 0.6 |  |
| C=NC(=S)N1CCCC1 | 121.3 ± 0.6 | 7.5 ± 0.7 |  |

C[C@@H]1NO[C@]1(C)CS

| product | barrier (kcal/mol) | reaction energy (kcal/mol) | kind |
|---|---|---|---|
| CC(=O)CS.CC=N | 39.9 ± 2.1 | -33.7 ± 0.6 | retro-[2+2] cycloaddition |
| C=C(CS)C(C)NO | 61.0 ± 0.6 | -4.7 ± 0.6 |  |
| C/C(=C\S)C(C)NO | 61.3 ± 0.6 | -7.4 ± 0.6 |  |

O=C(O)C1=NS1.ONCF

| product | barrier (kcal/mol) | reaction energy (kcal/mol) | kind |
|---|---|---|---|
| OC(O)(ONCF)C1=NS1 | 38.2 ± 0.7 | -5.4 ± 0.7 | addition |

CO[SiH2]C(CF)N=N

| product | barrier (kcal/mol) | reaction energy (kcal/mol) | kind |
|---|---|---|---|
| CO[SiH2]/[N+]([NH-])=C\CF | 32.0 ± 0.6 | 5.1 ± 0.6 | [1,2] shift of a group |
| C=CN=N.CO[SiH2]F | 32.7 ± 0.6 | -28.3 ± 0.6 |  |
| CO[SiH2]CCF.N#N | 50.6 ± 2.1 | -56.1 ± 0.6 | loss of nitrogen |
| C=C[SiH2]OC.F.N#N | 62.4 ± 0.7 | -42.4 ± 0.6 |  |
| C=C(N=N)[SiH2]OC.F | 64.2 ± 0.6 | 11.7 ± 0.6 | loss of hydrogen fluoride |